Computed reactions, easiest found (gas phase, electronic energies; products apart, ions in contact; from a machine-learned potential)

From COCC(=C=O)C(C)C

| product | reaction energy (kJ/mol) | barrier (kJ/mol) | kind |
|---|---|---|---|
| C=C(C=O)C(C)C.C=O | 23 ± 2 | 215 ± 2 | loss of formaldehyde |
| C=CC.COCC#CO | 237 ± 2 | 297 ± 2 | loss of propene |
| CO[C@H]1C(=O)[C@H]1C(C)C | 91 ± 2 | 313 ± 2 |  |

From CSCC(O)Cl

| product | reaction energy (kJ/mol) | barrier (kJ/mol) | kind |
|---|---|---|---|
| CSCC=O.Cl | 50 ± 2 | 149 ± 2 | loss of hydrogen chloride |
| CS/C=C/O.Cl | 85 ± 2 | 193 ± 2 | loss of hydrogen chloride |
| CSC(O)CCl | 13 ± 2 | 210 ± 2 |  |
| CS/C=C\Cl.O | 72 ± 2 | 327 ± 2 | loss of water |
| CSC.O=CCl | 57 ± 2 | 388 ± 2 |  |

From C[C@H]1C[C@](C)(N)C1=S

| product | reaction energy (kJ/mol) | barrier (kJ/mol) | kind |
|---|---|---|---|
| CC1=C(S)C(C)(N)C1 | 10 ± 2 | 208 ± 2 |  |
| C=CCC(C)(N)C=S | 15 ± 2 | 268 ± 2 |  |
| CCCC1(C)NC1=S | 49 ± 2 | 359 ± 2 |  |

From CCC/C(O)=C(\N)O

| product | reaction energy (kJ/mol) | barrier (kJ/mol) | kind |
|---|---|---|---|
| CCC/C(O)=C(\[NH3+])[O-] | 109 ± 2 | 166 ± 2 | [1,3] hydrogen shift |
| CCCC(O)C(N)=O | -100 ± 2 | 224 ± 3 |  |
| C=C.C=C(O)C(N)O | 118 ± 2 | 255 ± 3 | loss of ethylene |
| CCCC(O)=C=N.O | 125 ± 2 | 283 ± 2 | loss of water |
| C=C(O)C(=N)O.CC | 32 ± 2 | 291 ± 2 | loss of ethane |

From C#CB(S)C(O)Cl

| product | reaction energy (kJ/mol) | barrier (kJ/mol) | kind |
|---|---|---|---|
| C#CB(S)C=O.Cl | 62 ± 2 | 150 ± 2 | loss of hydrogen chloride |
| C#C[B-]1([SH2+])OC1Cl | 109 ± 2 | 179 ± 2 |  |
| C=C1SB1C(O)Cl | 28 ± 2 | 223 ± 2 |  |
| [OH+]=C[B-](S)=C=CCl | 110 ± 2 | 249 ± 2 | [1,4] shift of a group |

From CN[C@H](NC(C)=O)[C@H](F)S

| product | reaction energy (kJ/mol) | barrier (kJ/mol) | kind |
|---|---|---|---|
| C[NH2+][C@H](/N=C(/C)[O-])[C@H](F)S | 132 ± 3 | 179 ± 3 | [1,3] hydrogen shift |
| CNC(C=S)NC(C)=O.F | 61 ± 3 | 213 ± 3 | loss of hydrogen fluoride |
| CN[C@H](/N=C(\C)O)[C@H](F)S | 60 ± 3 | 223 ± 3 | [1,3] hydrogen shift |
| C=C(O)N[C@@H](NC)[C@H](F)S | 105 ± 3 | 283 ± 3 | [1,3] hydrogen shift |

From O=NO[C@H]1[C@@H]2SN12

| product | reaction energy (kJ/mol) | barrier (kJ/mol) | kind |
|---|---|---|---|
| O=CC1N=[S+]1.[N-]=O | -51 ± 9 | 78 ± 9 |  |
| O=CN1SC1N=O | -141 ± 2 | 115 ± 2 |  |
| O=NOC1N=C1S | -80 ± 2 | 178 ± 9 |  |

From C[C@H](CC=O)[C@](C)(N)O

| product | reaction energy (kJ/mol) | barrier (kJ/mol) | kind |
|---|---|---|---|
| CC(=O)C(C)CC=O.N | 23 ± 3 | 169 ± 3 | loss of ammonia |
| CC(=N)C(C)CC=O.O | 42 ± 3 | 233 ± 3 | loss of water |
| C=CC(C)(N)O.C=CO | 144 ± 3 | 269 ± 3 |  |
| C[C@H](/C=C/O)[C@](C)(N)O | 34 ± 3 | 292 ± 3 | [1,3] hydrogen shift |
| C.CC(CC=O)C(N)=O | -27 ± 3 | 312 ± 3 | loss of methane |
| CC(=N)O.CCCC=O | 39 ± 3 | 396 ± 3 |  |